Lowest calculated barriers found (electronic energies, gas phase; machine-learned potential)

From O=C1[C@H]2C[C@H](O2)N1O
  [O-][C@@]12O[C@@H]1CC=[N+]2O   barrier 110 ± 2 kJ/mol; energy change 32 ± 2 kJ/mol
  C=CC(=O)N(O)C=O   barrier 214 ± 9 kJ/mol; energy change -124 ± 2 kJ/mol
  O=C1C2CC(O2)[NH+]1[O-]   barrier 221 ± 2 kJ/mol; energy change 101 ± 2 kJ/mol


From C[BH2-]N(C#[O+])CS(C)=O
  C[BH2-]N(C#[O+])[CH-][S+](C)O   barrier 206 ± 3 kJ/mol; energy change 108 ± 3 kJ/mol
  [CH2-][S+](O)CN([BH2-]C)C#[O+]   barrier 220 ± 3 kJ/mol; energy change 119 ± 3 kJ/mol
  C=[S+]CN([BH2-]C)C(=O)O   barrier 237 ± 3 kJ/mol; energy change 17 ± 3 kJ/mol
  CBC(=O)NCS(C)=O   barrier 255 ± 3 kJ/mol; energy change -52 ± 3 kJ/mol